Calculated reactions, lowest barriers found (gas phase, no zero-point energy; products apart; closed-shell steps only)

reaction, reaction energy, barrier (kcal/mol)
CC(O)(CN)N(C=O)C=S >> CC(=O)CN.O/C=N/C=S  +25.1 ± 0.7  26.2 ± 0.7
CC(O)(CN)N(C=O)C=S >> C/C(O)=C/N.O=C/N=C/S  +29.0 ± 0.7  52.4 ± 0.7
CC(O)(CN)N(C=O)C=S >> CC(=O)CN.O=C/N=C\S  +22.8 ± 0.7  52.6 ± 0.7
CC(O)(CN)N(C=O)C=S >> C=C(O)CN.O=C/N=C/S  +33.0 ± 0.7  53.1 ± 0.7
CC(O)(CN)N(C=O)C=S >> C[C@]1(CN)O[C@H](O)N1C=S  +12.9 ± 0.7  56.4 ± 0.7
C=NNCC(C)Cl >> C#N.CC(Cl)CN  -11.8 ± 0.5  59.5 ± 0.5
C=NNCC(C)Cl >> C=NN/C=C\C.Cl  +18.8 ± 0.5  60.3 ± 0.5
C=NNCC(C)Cl >> C=CCNN=C.Cl  +23.8 ± 0.5  62.3 ± 0.5
C=NNCC(C)Cl >> C/N=N/CC(C)Cl  +0.4 ± 0.5  66.0 ± 0.5
C=NNCC(C)Cl >> C=C(C)Cl.CN=N  +23.4 ± 0.5  66.2 ± 0.5
C=NNCC(C)Cl >> C=NN=C.CCCl  +21.6 ± 0.5  111.8 ± 2.1
C#C[C@H](OC)[C@@H](C)C[SiH2]N >> CO[C@H]1C=C[Si@H](N)C[C@@H]1C  -40.8 ± 0.7  51.7 ± 0.7
C#C[C@H](OC)[C@@H](C)C[SiH2]N >> C/C=C/[SiH2]N.C=C=COC  +22.0 ± 0.7  59.3 ± 0.7
C#C[C@H](OC)[C@@H](C)C[SiH2]N >> C.C#CC(=O)C(C)C[SiH2]N  -2.6 ± 0.7  91.5 ± 2.1
O=C=C(NO)C1SS1 >> O=c1sscc1NO  -39.8 ± 0.6  26.7 ± 0.6
O=C=C(NO)C1SS1 >> N=C(C(=O)O)C1SS1  -64.2 ± 0.6  33.8 ± 0.6
O=C=C(NO)C1SS1 >> O=C/C(=N/O)C1SS1  -17.1 ± 0.6  55.3 ± 0.6
O=C=C(NO)C1SS1 >> O=C1ONC1C1SS1  -20.4 ± 0.6  64.9 ± 0.6